Partners for N#CC1=CCC1: lowest calculated barriers found (electronic energies, gas phase; relative to the pair in contact; from a machine-learned potential, ±0.02 eV)

| partner | products | barrier (eV) | reaction energy (eV) |
|---|---|---|---|
| methanethiolate | CSC1CC[C-]1C#N | 0.02 | -0.06 |
| cyanomethanide | N#CCC1CC[C-]1C#N | 0.11 | -0.96 |
| fluoride | N#C[C-]1CCC1F | 0.18 | 0.05 |
| cyanide | N#C[C-]1CCC1C#N | 0.47 | -0.24 |
| bromide | N#C/[C-]=C/CCBr | 1.75 | 1.37 |